Computed reactions and their energies (electronic energies, gas phase; reactants and products apart; closed-shell steps only)

CC1S[C:3](F)=[N:2]1.Cl[C@@H]1C[C@@H]([SH:1])N1>>C[C@@H]1S[C@@:3](F)([S:1][C@@H]2C[C@@H](Cl)N2)[NH:2]1
broken S1-H4; formed S1-C3, H4-N2
ΔE = -0.60 ± 0.04 eV

CC1N=[C:2](F)[S:3]1.Cl[C@@H]1C[C@@H]([SH:1])N1>>C[C@@H](/N=[C:2](/F)[S:1][C@@H]1C[C@@H](Cl)N1)[SH:3]
broken S1-H4, C2-S3; formed S1-C2, H4-S3
ΔE = -0.67 ± 0.04 eV


CC(C)/C(N)=[C:1]1\[CH2:2][NH:3]1>>CC(C)/C(N)=[CH:1]\[CH:2]=[NH:3]
broken C1-N3, C2-H4; formed C1-H4
ΔE = -1.31 ± 0.02 eV


BC/C(C=[CH2:1])=C/[CH:2](N)O>>BCC(=C/[CH3:1])/C=[C:2](\N)O
broken C2-H3; formed C1-H3
ΔE = -0.38 ± 0.03 eV

BC/C(C=C)=C/[CH:1]([NH2:2])[OH:3]>>BC/C(C=C)=C/[CH:1]=[O:3].[NH3:2]
broken C1-N2, O3-H4; formed N2-H4
ΔE = 0.28 ± 0.03 eV

BC/C(C=C)=C/[CH:1]([NH2:2])[OH:3]>>BC/C(C=C)=C/[CH:1]=[NH:2].[OH2:3]
broken C1-O3, N2-H4; formed O3-H4
ΔE = 0.38 ± 0.03 eV

BC/C(C=[CH2:1])=C/[CH:2](N)[OH:3]>>BCC(=C/[CH2:1][OH:3])/C=[CH:2]/N
broken C2-O3; formed C1-O3
ΔE = 0.04 ± 0.03 eV

NC(O)/[CH:3]=C(\C=[CH2:2])C[BH2:1]>>NC(O)[CH2:3]C1=C[CH2:2][BH:1]C1
broken B1-H4; formed B1-C2, C3-H4
ΔE = -1.21 ± 0.03 eV


CC(F)C(=N)[SH:1].F[C:2]12OCN1[CH2:3]2>>C[C@@H](F)C(=N)[S:1][C@@:2]1(F)OCN1[CH3:3]
broken S1-H4, C2-C3; formed S1-C2, H4-C3
ΔE = -1.58 ± 0.04 eV


C1O/C1=[C:2]1\CO1.O=CS[CH:1]=S>>O=CS[C@@H:1]([S-])[C@@:2]1(C2=[O+]C2)CO1
formed C1-C2
ΔE = 0.26 ± 0.10 eV

C1O/C1=[C:4]1\C[O:3]1.O=[CH:1][S:2]C=S>>O=[CH:1][O:3]C/[C:4](=C1/CO1)[S:2]C=S
broken C1-S2, O3-C4; formed C1-O3, S2-C4
ΔE = -2.73 ± 0.03 eV


S/C=C\C1=C(Br)[CH2:1]C=N[S:2]1>>S/C=C\C1=C(Br)[CH:1]=C[N-][SH+:2]1
broken C1-H3; formed S2-H3
ΔE = 1.40 ± 0.03 eV

S/C=C\C1=C(Br)[CH2:1][CH:2]=[N:3][S:4]1>>S/C=C\C(C(Br)=[CH2:1])=[S:4].[CH:2]#[N:3]
broken C1-C2, N3-S4
ΔE = 0.85 ± 0.03 eV

S/[CH:1]=C\C1=[C:2](Br)CC=NS1>>S[C@H:1]1C=C2SN=CC[C@:2]21Br
formed C1-C2
ΔE = 0.43 ± 0.03 eV

BrC1=C(/[CH:2]=C\[SH:1])SN=CC1>>BrC1=C([CH2:2]C=[S:1])SN=CC1
broken S1-H3; formed C2-H3
ΔE = 0.07 ± 0.03 eV


C#C[C@@H]1[C@H](C)C[NH:1][C@@H:2]1[Cl:3]>>C#C[C@@H]1[C@H](C)C[N:1]=[CH:2]1.[ClH:3]
broken N1-H4, C2-Cl3; formed Cl3-H4
ΔE = 0.58 ± 0.03 eV

Cl[C@H]1NC[C@@H]([CH3:3])[C@H]1[C:2]#[CH:1]>>Cl[C@H]1NC[C@@H]2[C@H]1[C:2](=[CH2:1])[CH2:3]2
broken C3-H4; formed C1-H4, C2-C3
ΔE = -0.33 ± 0.03 eV

C[C@@H]1C[NH:3][C@H](Cl)[C@@H]1[C:2]#[CH:1]>>C[C@@H]1C[N:3]2[C@H](Cl)[C@@H]1[C:2]2=[CH2:1]
broken N3-H4; formed C1-H4, C2-N3
ΔE = 0.50 ± 0.03 eV

C#C[C@H]1[C@@H](Cl)[NH:3][CH2:2][C@H:1]1C>>C#C[C@@H]([C@@H](Cl)[N:3]=[CH2:2])[CH2:1]C
broken C1-C2, N3-H4; formed C1-H4
ΔE = 0.74 ± 0.03 eV


C/N=C(N)/C([CH2:3][N:2]=[CH2:1])=[CH:4]/C>>C/N=C(\N)C(=[CH2:3])[CH2:4]C.[CH:1]#[N:2]
broken C1-H5, N2-C3; formed C4-H5
ΔE = 0.09 ± 0.03 eV

C/[CH:2]=C(CN=[CH2:1])/C(N)=[N:3]/C>>C[CH:2]1/C(=C(\N)[NH:3]C)CN=[CH:1]1
broken C1-H4; formed C1-C2, N3-H4
ΔE = -0.43 ± 0.03 eV

C=NCC(=C\[CH3:1])/C(N)=[N:2]/C>>C=NC/C(C=[CH2:1])=C(\N)[NH:2]C
broken C1-H3; formed N2-H3
ΔE = 0.42 ± 0.03 eV

C/C=C([CH2:2]N=[CH2:1])/[C:3](N)=[N:4]/C>>C/C=C1\[CH:2]=N[CH2:1][N:4](C)[CH:3]1N
broken C2-H5; formed C1-N4, C3-H5
ΔE = -0.16 ± 0.03 eV

C=NC[C:1](/C([NH2:3])=[N:4]/C)=[CH:2]\C>>C=NC[C@H:1]1C(=[NH:3])[N:4](C)[C@@H:2]1C
broken N3-H5; formed C1-H5, C2-N4
ΔE = 0.18 ± 0.03 eV